[1,5] hydrogen shift, calculated barrier and reaction energy (gas phase, electronic energies; closed-shell steps only)

(barrier, reaction energy; kcal/mol)
C/C=C(Cl)\N=C1\COC1=O | C=C/C(Cl)=N\C1COC1=O | 29.9 ± 0.7 | -4.1 ± 0.7
CC1=CN=C(C)C1C | CC1=C(C)C(C)C=N1 | 30.9 ± 0.6 | 1.2 ± 0.6
C/C(C=O)=C(\Br)C(C)N | CC(=C/O)/C(Br)=C(\C)N | 31.2 ± 0.6 | -1.9 ± 0.6
CC1=CC=C=CC1O | C[C@H]1C=CC#C[C@H]1O | 46.5 ± 0.3 | 12.1 ± 0.3
C=CSC(=S)CCl | C/C=[S+]\C([S-])=C/Cl | 53.9 ± 0.5 | 29.0 ± 0.5
CC1=CN=C(C)C1C | C=C1N=C[C@H](C)[C@@H]1C | 77.2 ± 0.6 | 5.9 ± 0.6